Computed reactions, easiest found (gas phase, no zero-point energy; reactants and products apart)

From Br.CS(=O)(=O)c1ccccn1
- CS(=O)(=O)C1(Br)C=CCC=N1: barrier 42.6 ± 0.8 kcal/mol; ΔE 12.1 ± 0.8 kcal/mol
- CS(=O)(=O)C1=NCC=CC1Br: barrier 43.0 ± 0.8 kcal/mol; ΔE 14.7 ± 0.9 kcal/mol
- CS(=O)(=O)C1=CC(Br)CC=N1: barrier 48.2 ± 0.8 kcal/mol; ΔE 10.3 ± 0.8 kcal/mol
- CS(=O)(=O)[C@H]1N=CC=C[C@@H]1Br: barrier 52.5 ± 0.9 kcal/mol; ΔE 10.4 ± 0.8 kcal/mol
- CBr.O=S(O)c1ccccn1: barrier 63.5 ± 0.8 kcal/mol; ΔE 7.1 ± 0.8 kcal/mol

From C=CC(NC)C(O)=C=CO
- C#CC(=O)C(C=C)NC.O: barrier 48.5 ± 0.7 kcal/mol; ΔE 7.0 ± 0.7 kcal/mol
- C=C/C=C(O)/C=C/O.C=N: barrier 52.1 ± 0.7 kcal/mol; ΔE -6.5 ± 0.7 kcal/mol

From C=P.CS(=O)(=O)c1ccccn1
- CS(=O)(=O)[C@]12C=C[C@H](C=N1)PC2: barrier 13.0 ± 0.8 kcal/mol; ΔE -17.5 ± 0.9 kcal/mol
- C=S(=O)(OPC)c1ccccn1: barrier 40.3 ± 0.8 kcal/mol; ΔE 11.6 ± 0.9 kcal/mol
- C=PO[SH](C)(=O)c1ccccn1: barrier 51.9 ± 0.8 kcal/mol; ΔE 44.2 ± 0.8 kcal/mol

From C1=CCC=C1.FCc1ccccn1
- FCC1=C[C@H]2[C@@H](C=N1)[C@@H]1C=C[C@H]2C1: barrier 31.0 ± 0.9 kcal/mol; ΔE 3.1 ± 0.9 kcal/mol
- FC[C@]12N=CC=C[C@H]1[C@H]1C=C[C@@H]2C1: barrier 32.0 ± 0.9 kcal/mol; ΔE 2.8 ± 0.9 kcal/mol
- FC[C@]12N=CC=C[C@H]1[C@@H]1C=C[C@H]2C1: barrier 32.1 ± 0.9 kcal/mol; ΔE 2.7 ± 0.9 kcal/mol
- FCc1cc(C2C=CCC2)ccn1: barrier 46.1 ± 0.9 kcal/mol; ΔE -21.7 ± 0.9 kcal/mol
- F[C@H](c1ccccn1)[C@H]1C=CCC1: barrier 48.1 ± 2.2 kcal/mol; ΔE -23.0 ± 0.9 kcal/mol
- FCC1=NC(C2=CCC=C2)C=CC1: barrier 57.2 ± 1.0 kcal/mol; ΔE 7.2 ± 0.9 kcal/mol
- FCC1(C2C=CC=C2)C=CCC=N1: barrier 57.8 ± 2.2 kcal/mol; ΔE 9.8 ± 0.9 kcal/mol

From C=C(OC)C(=O)[C@H]1C[C@]1(O)P
- C=C(OC)/C(O)=C/CC(=O)P: barrier 11.1 ± 0.8 kcal/mol; ΔE -9.8 ± 0.8 kcal/mol
- CO[C@@]1(C)O[C@]2(P)C[C@@H]2C1=O: barrier 57.4 ± 0.8 kcal/mol; ΔE -8.0 ± 0.8 kcal/mol
- C=C(OC)C(=O)C1CC1=P.O: barrier 58.9 ± 0.8 kcal/mol; ΔE 21.0 ± 0.8 kcal/mol

From N#CC=S.NC1CCCC1
- N=C=CSNC1CCCC1: barrier 30.1 ± 0.7 kcal/mol; ΔE 4.0 ± 0.7 kcal/mol
- N#C[C@H](S)[C@@H]1CC[C@H](N)C1: barrier 55.8 ± 0.7 kcal/mol; ΔE -29.0 ± 0.7 kcal/mol
- N=C=CS[C@H]1CC[C@H](N)C1: barrier 67.0 ± 0.7 kcal/mol; ΔE -4.7 ± 0.7 kcal/mol
- N=C=CS[C@H]1CCC[C@@H]1N: barrier 69.0 ± 0.7 kcal/mol; ΔE -4.3 ± 0.7 kcal/mol